Calculated reactions (gas phase, electronic energies; closed-shell steps only)

Reactant: C=C(SN=N)C(=O)/C(Cl)=C\Cl
Product: C=C(S)C(=O)/C(Cl)=C\Cl.N#N
Barrier: 22.5 ± 0.8 kcal/mol

Reactant: CC(CO)C1(C)CC1
Product: C=O.CCC1(C)CC1
Barrier: 91.8 ± 0.3 kcal/mol

Reactant: CC(CO)C1(C)CC1
Product: C[C-]1CC[OH+]CC1C
Barrier: 97.3 ± 2.1 kcal/mol

Reactant: CC(CO)C1(C)CC1
Product: C=CCO.CC1CC1
Barrier: 115.1 ± 0.5 kcal/mol

Reactant: O=C1CCCC(=O)C1=S
Product: O=C1CCCC12SC2=O
Barrier: 48.7 ± 0.7 kcal/mol

Reactant: O=C1CCCC(=O)C1=S
Product: O=C1CCC=C(O)C1=S
Barrier: 67.4 ± 0.6 kcal/mol

Reactant: O=C1CCCC(=O)C1=S
Product: O=C=CCCC(O)=C=S
Barrier: 69.4 ± 0.6 kcal/mol

Reactant: O=C1CCCC(=O)C1=S
Product: C=CCC(=O)C(=S)C=O
Barrier: 75.0 ± 2.1 kcal/mol

Reactant: O=C1CCCC(=O)C1=S
Product: C=CC(=O)C(=S)C(=C)O
Barrier: 76.7 ± 0.6 kcal/mol

Reactant: CC1(C)NCCN[SiH2]1
Product: C=CN[SiH2]C(C)(C)N
Barrier: 68.4 ± 0.6 kcal/mol

Reactant: CC1(C)NCCN[SiH2]1
Product: C=C(C)[SiH2]NCCN
Barrier: 70.9 ± 0.6 kcal/mol

Reactant: CC1(C)NCCN[SiH2]1
Product: C=CNC(C)(C)[SiH2]N
Barrier: 76.8 ± 0.6 kcal/mol